Addition, calculated (gas phase, electronic energies; relative to separate molecules; closed-shell steps only; machine-learned potential)

barrier in eV
C#C[SiH2]C.C=CC(C)(Cl)Br>>C#C[Si@H](C)CC[C@@](C)(Cl)Br  2.55 ± 0.03
N/C(O)=C(/N)S.NCC=S>>N=C(S)C(N)(O)SCCN  0.54 ± 0.03
NCC1(O)CS1.O=CC(=O)Cl>>NC[C@]1(O[C@@H](O)C(=O)Cl)CS1  1.67 ± 0.03
CC(=O)P(O)O.CC(F)N(C)C>>CN(C)[C@](C)(F)[C@@](C)(O)P(O)O  3.44 ± 0.04
C=C(CN)CS.CCSOC>>CCSOCC(C)(CN)CS  2.76 ± 0.09
CNNC#CN.N=CC(O)(F)P>>CNN=C=C(N)[C@H](N)[C@@](O)(F)P  0.80 ± 0.04